Computed reactions, easiest found (gas phase, electronic energies; reactants and products apart)

reaction, barrier, reaction energy (kJ/mol)
COC1=CC(CO)N=C1>>COC1=CN=C(CO)C1  151 ± 3  +12 ± 3
COC1=CC(CO)N=C1>>COc1c[nH]c(CO)c1  157 ± 3  -36 ± 3
COC1=CC(CO)N=C1>>COC1=CN=CC1CO  195 ± 3  +22 ± 3
COC1=CC(CO)N=C1>>C=O.COC1=CC=NC1  198 ± 3  +88 ± 3
COC1=CC(CO)N=C1>>COc1ccn(CO)c1  204 ± 3  -22 ± 3
COC1=CC(CO)N=C1>>C=O.COC1=CN=CC1  261 ± 3  +106 ± 3
C=C1CCN(C)C1(C)C>>C=NCCC(C)=C(C)C  223 ± 3  +39 ± 3
C=C1CCN(C)C1(C)C>>CC12CCN(C1)C2(C)C  424 ± 3  +53 ± 3
CC#CN=S.CPC(C)N>>CP[C@H](N)C[C@H](C)C#[N+][S-]  131 ± 9  -230 ± 9
CC#CN=S.CPC(C)N>>CC(=C=NS)CPC(C)N  198 ± 9  -185 ± 9